Calculated reaction energies (gas phase, electronic energies; relative to separate molecules; products apart, ions in contact; ±2 kJ/mol)

# CCCC(C)(C)Cl
  CCC=C(C)C.Cl   reaction energy +86 kJ/mol
  C=C(C)CCC.Cl   reaction energy +89 kJ/mol
  CCCC(C)CCl   reaction energy +19 kJ/mol


# CC(=O)OCOC(F)(F)F.[CH2-][S+](C)C
  C=C([O-])OCOC(F)(F)F.C[S+](C)C   reaction energy -3 kJ/mol


# C/C=C1/SN(C)OC1O
  C=NOC(O)C(=S)CC   reaction energy -30 kJ/mol
  C=NS/C(=C/C)C(O)O   reaction energy -120 kJ/mol